Easiest reactions found, calculated (electronic energies, gas phase; products apart; closed-shell steps only; machine-learned potential, ±1.1 kcal/mol)

reactant: N#CCC(O)C(=O)Cc1ccc(Cl)cc1
product: N#C[C@H]1[C@@H](O)[C@]1(O)Cc1ccc(Cl)cc1
barrier: 68 kcal/mol
reaction energy: 23 kcal/mol

reactant: N#CCC(O)C(=O)Cc1ccc(Cl)cc1
product: CC#N.O=CC(=O)Cc1ccc(Cl)cc1
barrier: 100 kcal/mol
reaction energy: 18 kcal/mol